Isomers by computed energy, eV (gas phase, no zero-point energy; best shapes found; ±0.02 eV)

| isomer | energy |
|---|---|
| CNC(C)(C)SC | 0.00 |
| CNSC(C)(C)C | 0.15 |
| C[NH+]([S-])C(C)(C)C | 0.74 |

---

| isomer | energy |
|---|---|
| OC(F)CCl | 0.00 |
| OC(Cl)CF | 0.30 |
| OCC(F)Cl | 0.34 |

---

| isomer | energy |
|---|---|
| O=NOC(F)Cl | 0.00 |
| O=[N+]([O-])C(F)Cl | 0.39 |
| [O-]/[N+](=C/F)OCl | 3.03 |

---

| isomer | energy |
|---|---|
| C=C(C=O)C(=S)C(C)=S | 0.00 |
| C=C=C(SC=O)C(C)=S | 0.45 |
| C=C=C1SC(O)SC1=C | 0.48 |
| CC(=S)C#CCOC=S | 1.05 |
| C#C[C@@]1(C(C)=S)S[C@H]1O | 1.09 |